Calculated reaction path (gas phase, no zero-point energy; from a machine-learned potential, ±0.6 kcal/mol)

CC1CCN=C=C1PN → CC1CCN=C/C1=P/N ([1,3] hydrogen shift)

Reactant (Å):
C -1.76 0.81 1.08
C -0.41 0.53 0.43
C 0.65 0.12 1.49
C 1.55 -1.09 1.12
N 0.57 -2.16 0.75
C -0.06 -1.66 -0.20
C -0.47 -0.51 -0.70
P -0.86 -0.10 -2.41
N 0.51 0.82 -2.83
H -2.49 1.13 0.34
H -2.13 -0.10 1.56
H -1.67 1.58 1.84
H -0.06 1.44 -0.08
H 0.14 -0.15 2.42
H 1.29 0.97 1.71
H 2.20 -0.85 0.28
H 2.14 -1.41 1.96
H -0.56 -1.40 -2.90
H 0.37 1.45 -3.60
H 1.41 0.38 -2.86

Transition state (Å), 18.9 kcal/mol above it:
C -1.48 1.24 1.09
C -0.21 0.65 0.49
C 0.63 -0.10 1.56
C 1.52 -1.22 1.02
N 0.67 -2.25 0.34
C -0.07 -1.61 -0.45
C -0.44 -0.31 -0.64
P -0.95 -0.43 -2.31
N -0.03 0.70 -3.12
H -2.04 1.80 0.34
H -2.12 0.44 1.47
H -1.24 1.91 1.92
H 0.39 1.47 0.08
H -0.06 -0.54 2.29
H 1.24 0.62 2.11
H 2.25 -0.83 0.31
H 2.05 -1.71 1.83
H -0.41 -1.91 -1.98
H -0.25 0.92 -4.08
H 0.89 0.97 -2.83

Product (Å), at -41.0 kcal/mol:
C -1.02 1.35 0.70
C 0.14 0.46 0.21
C 0.79 -0.22 1.41
C 1.60 -1.44 0.99
N 0.79 -2.45 0.32
C -0.09 -1.99 -0.50
C -0.33 -0.57 -0.79
P -0.99 -0.32 -2.31
N -0.99 1.34 -2.55
H -1.53 1.86 -0.11
H -1.75 0.73 1.21
H -0.64 2.09 1.40
H 0.89 1.10 -0.28
H 0.00 -0.56 2.09
H 1.40 0.49 1.96
H 2.40 -1.14 0.30
H 2.07 -1.90 1.85
H -0.68 -2.72 -1.05
H -1.22 1.68 -3.46
H -0.49 1.99 -1.97

Changing bonds at start, saddle and product (Å; atoms numbered as listed): P8–H18 1.42, 1.61, 2.73; C6–H18 2.76, 1.60, 1.09


CC1=NOC(Br)C1 → Br.Cc1ccon1 (loss of hydrogen bromide)

Reactant (Å):
C -0.01 1.52 -1.25
C -0.05 0.62 -0.07
N 0.29 1.03 1.09
O 0.12 -0.05 2.01
C -0.01 -1.22 1.28
Br 1.76 -2.10 1.09
C -0.52 -0.80 -0.08
H 0.65 1.12 -2.01
H 0.34 2.51 -0.96
H -1.00 1.61 -1.69
H -0.60 -1.93 1.84
H -1.61 -0.83 -0.11
H -0.13 -1.40 -0.90

Transition state (Å), 33.8 kcal/mol above it:
C 0.77 -1.36 1.28
C 0.57 -0.13 0.47
N 0.94 1.01 0.93
O 0.57 1.98 -0.11
C -0.01 1.37 -1.07
Br -2.85 1.28 -0.55
C -0.12 -0.04 -0.81
H -0.20 -1.79 1.52
H 1.30 -1.13 2.20
H 1.34 -2.10 0.71
H -0.34 1.96 -1.91
H 0.03 -0.75 -1.61
H -1.29 -0.00 -0.59

Product (Å), at -4.3 kcal/mol:
C -0.15 -1.55 0.55
C 0.16 -0.27 -0.16
N -0.28 0.87 0.32
O 0.16 1.86 -0.54
C 0.84 1.28 -1.53
Br -1.71 1.39 3.29
C 0.89 -0.06 -1.36
H -0.75 -2.20 -0.08
H -0.68 -1.35 1.47
H 0.78 -2.08 0.78
H 1.24 1.94 -2.28
H 1.36 -0.80 -1.99
H -1.12 1.26 1.98

Changing bonds at start, saddle and product (Å; atoms numbered as listed): C5–Br6 1.98, 2.89, 5.46; C7–H13 1.09, 1.19, 4.12; Br6–H13 2.83, 2.02, 1.44